Retro-[2+2] cycloaddition, calculated (gas phase, electronic energies; products apart; closed-shell steps only; from a machine-learned potential, ±0.6 kcal/mol)

(reaction energy; kcal/mol)
CN1NN=C1SN | CN=N.N#CSN | -14
C=CCC[C@@H]1C[C@@](C)(F)O1 | C=CCCC=C.CC(=O)F | 2
CCC1(CO)OCN1C(=O)F | C=O.CC/C(CO)=N\C(=O)F | 12
C=C1NC(=O)N1C | C=C=NC.N=C=O | 20
CC[C@@H](C)[C@@]1(Cl)CN[Si@@H]1C | C=C(Cl)C(C)CC.C[SiH]=N | 40
CCC1(CO)OCN1C(=O)F | C=NC(=O)F.CCC(=O)CO | 9
CC[C@@H]1[C@H](C)CN1C | C/C=C\CC.C=NC | 17
N#CC1CC(=S)O1 | C=C=S.N#CC=O | 27
NC(N)(F)[Si]1(N)CCC1 | C=C.C=[Si](N)C(N)(N)F | 53
CCC1(C)CC(C)(C)O1 | C=C(C)CC.CC(C)=O | 8
CN(C#CNP)C1OCS1 | C=O.CN(C#CNP)C=S | 0
C=CC1(C)OC(=O)C1=C(C)C | C=CC(C)=C=C(C)C.O=C=O | 0